Lowest calculated barriers found (gas phase, no zero-point energy; products apart; from a machine-learned potential, ±0.6 kcal/mol)

product, barrier, reaction energy (kcal/mol)

**CCC(C)N(O)C(=N)O**
CCC(C)NO.N=C=O	40	+5  (loss of isocyanic acid)
C=CCC.N/C(O)=N\O	56	+15
C/C=C/C.N/C(O)=N\O	57	+13
CC/C(C)=N\C(=N)O.O	66	-27  (loss of water)
C=CCC.N=C(O)NO	73	+21
CCC(C)NO.N#CO	90	+30
CCCC.N=C(O)N=O	112	+33